Calculated reaction path (electronic energies, gas phase; ±0.4 kcal/mol)

C=C(CC[O-])c1ccco1 → C=C(CCO)c1[c-]cco1 (hydrogen shift)

Reactant (Å):
C -0.54 0.68 -2.13
C -0.15 -0.01 -1.04
C 0.81 -1.16 -1.13
C 2.15 -1.03 -0.31
O 2.10 -1.50 0.95
C -0.64 0.37 0.27
C -0.26 -0.02 1.52
C -1.09 0.72 2.43
C -1.92 1.48 1.66
O -1.67 1.29 0.34
H -0.18 0.40 -3.11
H -1.21 1.53 -2.06
H 1.04 -1.31 -2.19
H 0.34 -2.07 -0.75
H 2.44 0.05 -0.39
H 2.90 -1.56 -0.95
H 0.59 -0.70 1.67
H -1.08 0.69 3.50
H -2.70 2.18 1.89

Transition state (Å), 5.9 kcal/mol above it:
C -0.60 0.66 -2.16
C -0.18 0.02 -1.05
C 0.80 -1.12 -1.14
C 2.07 -1.00 -0.26
O 1.91 -1.43 1.04
C -0.65 0.37 0.27
C -0.21 -0.04 1.50
C -1.03 0.72 2.41
C -1.88 1.49 1.68
O -1.68 1.31 0.35
H -0.23 0.36 -3.14
H -1.31 1.47 -2.11
H 1.10 -1.22 -2.19
H 0.31 -2.05 -0.84
H 2.41 0.05 -0.32
H 2.85 -1.61 -0.75
H 0.93 -0.84 1.44
H -1.00 0.70 3.49
H -2.67 2.19 1.94

Product (Å), at 4.1 kcal/mol:
C -0.59 0.65 -2.14
C -0.19 0.02 -1.02
C 0.79 -1.13 -1.12
C 2.09 -0.98 -0.31
O 2.02 -1.47 1.00
C -0.66 0.38 0.30
C -0.26 -0.05 1.55
C -1.11 0.74 2.41
C -1.92 1.54 1.65
O -1.67 1.35 0.33
H -0.23 0.35 -3.11
H -1.29 1.48 -2.09
H 1.04 -1.26 -2.17
H 0.31 -2.05 -0.77
H 2.39 0.08 -0.33
H 2.87 -1.55 -0.82
H 1.19 -1.02 1.41
H -1.13 0.72 3.49
H -2.69 2.25 1.88

Bond lengths, start to saddle to product (Å; atoms in order): C7-H17 1.10, 1.39, 1.75; O5-H17 1.86, 1.21, 1.02